Calculated reactions, lowest barriers found (gas phase, electronic energies; products apart; closed-shell steps only; ±0.6 kcal/mol)

Reactions of C/C=N/N(CN)CSC

| product | barrier (kcal/mol) | reaction energy (kcal/mol) |
|---|---|---|
| C=N.CC/N=N/CSC | 51.0 | 22.4 |
| C/C=N/NCSC.C=N | 66.6 | 21.4 |
| C/C=N/[N+](C)(CN)C[S-] | 69.9 | 24.0 |

Reactions of CC(C)(C#CC#N)/C=N/O

| product | barrier (kcal/mol) | reaction energy (kcal/mol) |
|---|---|---|
| CC1(C)/C(=C\C#N)C1N=O | 60.4 | 16.1 |
| CC1(C)C(=C=C=N)/C1=N\O | 108.0 | 50.4 |